Calculated relative energies of isomers, kcal/mol (electronic energies, gas phase; best shapes found; from a machine-learned potential)

CCC1=NCC(O)C1  0.0
C=CC/N=C(/O)CC  10.6 ± 0.6
CCC(=O)CC1CN1  19.2 ± 0.6
CC[C@@]1(O)C[C@H]2CN21  36.0 ± 0.6

C/C1=C/C=C(/F)CC(=S)C#C1  0.0
C/C1=C/C=C(\F)CC(=S)C#C1  11.2 ± 0.8
C=C(F)C1C=C(C)C1=C=C=S  11.8 ± 0.8
C=C(F)C1=CC(C)=C1C=C=S  31.0 ± 2.1
C=C=CC(C#CC=S)C(=C)F  31.5 ± 0.8

CC1(C=O)BNC(=O)O1  0.0
C[C@@]12BO[C@@H]1NC(=O)O2  10.5 ± 0.7
C[C@@]12BO[C@@H]1OC(=N)O2  32.4 ± 0.7
CC12OC(=O)N[O+]3[BH-]1C32  114.8 ± 0.7

CC(=O)C(N)=O  0.0
C=C(O)C(N)=O  8.2 ± 0.4
CC(=O)C(=N)O  10.9 ± 0.4
C=C(O)C(=N)O  22.2 ± 0.4
NC1(O)CC1=O  56.3 ± 0.5